Loss of hydrogen, calculated reaction energy and barrier (electronic energies, gas phase; reactants and products apart; closed-shell steps only)

reaction energy, barrier in eV
CC1[OH+][BH-]1C(F)/C(Cl)=N\N → C[C@H]1OB1[C@H](F)/C(Cl)=N\N.[H][H]: 0.70 ± 0.03, 1.97 ± 0.03
BSCC=S → S=C1BSC1.[H][H]: 0.96 ± 0.02, 2.16 ± 0.02
C=[N+]([BH2-]C)CCCl → [CH]N(BC)CCCl.[H][H]: 2.32 ± 0.02, 2.65 ± 0.02
N/C=C(\C=O)C(F)Br → N=CC(=C=O)C(F)Br.[H][H]: 1.93 ± 0.02, 2.83 ± 0.02
CCNC#CC=O → CCN=C=C=C=O.[H][H]: 0.59 ± 0.02, 2.94 ± 0.02
COCOCB(O)O.F → CO[C]OCB(O)O.F.[H][H]: 2.31 ± 0.03, 2.94 ± 0.03
OCOCOCF → O=COCOCF.[H][H]: 0.59 ± 0.02, 3.74 ± 0.02
CC#CC(N)Cl → C=C=C=C(N)Cl.[H][H]: 1.89 ± 0.02, 3.79 ± 0.02
COCOC[SiH3] → COCOC=[SiH2].[H][H]: 2.34 ± 0.02, 3.98 ± 0.02
COCOCCO → COCOCC=O.[H][H]: 1.21 ± 0.01, 4.20 ± 0.01